Calculated reactions, lowest barriers found (gas phase, electronic energies; relative to the pair in contact; products in contact)

reactant: Fc1ccccc1.[OH-]
product: Fc1c[c-]ccc1.O
barrier: 4.8 ± 0.6 kcal/mol
reaction energy: 3.3 ± 0.6 kcal/mol

reactant: Fc1ccccc1.[OH-]
product: Fc1cc[c-]cc1.O
barrier: 5.9 ± 0.6 kcal/mol
reaction energy: 4.7 ± 0.6 kcal/mol

reactant: [OH-].c1ccc(-c2ccccc2)cc1
product: O.[c-]1ccccc1-c1ccccc1
barrier: 8.5 ± 0.5 kcal/mol
reaction energy: 7.3 ± 0.5 kcal/mol

reactant: [OH-].c1ccc(-c2ccccc2)cc1
product: O.[c-]1ccc(-c2ccccc2)cc1
barrier: 11.2 ± 0.6 kcal/mol
reaction energy: 9.7 ± 0.6 kcal/mol

reactant: [OH-].c1ccc(-c2ccccc2)cc1
product: OC1(c2ccccc2)C=C[CH-]C=C1
barrier: 20.1 ± 0.6 kcal/mol
reaction energy: 12.8 ± 0.5 kcal/mol

reactant: CCc1ccccc1.[OH-]
product: CCc1[c-]cccc1.O
barrier: 8.8 ± 0.4 kcal/mol
reaction energy: 8.1 ± 0.4 kcal/mol

reactant: CCc1ccccc1.[OH-]
product: CCc1c[c-]ccc1.O
barrier: 10.9 ± 0.4 kcal/mol
reaction energy: 9.9 ± 0.4 kcal/mol

reactant: CCc1ccccc1.[OH-]
product: CCc1cc[c-]cc1.O
barrier: 11.1 ± 0.4 kcal/mol
reaction energy: 10.1 ± 0.4 kcal/mol

reactant: CCc1ccccc1.[OH-]
product: CCC1=C[CH-]C=CC1O
barrier: 16.8 ± 0.4 kcal/mol
reaction energy: 11.8 ± 0.4 kcal/mol

reactant: C=C(C)c1ccccc1.[OH-]
product: C=C(C)c1[c-]cccc1.O
barrier: 8.8 ± 0.4 kcal/mol
reaction energy: 8.1 ± 0.4 kcal/mol

reactant: C=C(C)c1ccccc1.[OH-]
product: O.[CH-]=C(C)c1ccccc1
barrier: 9.8 ± 0.4 kcal/mol
reaction energy: 8.9 ± 0.4 kcal/mol

reactant: C=C(C)c1ccccc1.[OH-]
product: C=C(C)c1c[c-]ccc1.O
barrier: 10.7 ± 0.5 kcal/mol
reaction energy: 9.4 ± 0.5 kcal/mol

reactant: C=C(C)c1ccccc1.[OH-]
product: [CH2-]C(C)(O)c1ccccc1
barrier: 16.1 ± 0.4 kcal/mol
reaction energy: 12.2 ± 0.4 kcal/mol

reactant: FC(F)c1ccccc1.[OH-]
product: FC(F)c1[c-]cccc1.O
barrier: 7.8 ± 0.7 kcal/mol
reaction energy: 6.2 ± 0.7 kcal/mol

reactant: FC(F)c1ccccc1.[OH-]
product: F[C-](F)c1ccccc1.O
barrier: 8.7 ± 0.7 kcal/mol
reaction energy: 5.7 ± 0.7 kcal/mol

reactant: FC(F)c1ccccc1.[OH-]
product: FC(F)c1c[c-]ccc1.O
barrier: 12.1 ± 0.7 kcal/mol
reaction energy: 10.3 ± 0.7 kcal/mol

reactant: FC(F)c1ccccc1.[OH-]
product: FC(F)c1cc[c-]cc1.O
barrier: 13.7 ± 0.7 kcal/mol
reaction energy: 12.1 ± 0.7 kcal/mol

reactant: FC(F)c1ccccc1.[OH-]
product: OC1(C(F)F)C=C[CH-]C=C1
barrier: 14.4 ± 0.7 kcal/mol
reaction energy: 11.5 ± 0.7 kcal/mol

reactant: Nc1ccccc1.[OH-]
product: Nc1cc[c-]cc1.O
barrier: 6.6 ± 0.6 kcal/mol
reaction energy: 5.7 ± 0.6 kcal/mol

reactant: N#Cc1ccc(-c2ccccc2)cc1.[OH-]
product: N#Cc1[c-]cc(-c2ccccc2)cc1.O
barrier: 8.8 ± 1.1 kcal/mol
reaction energy: 3.6 ± 1.1 kcal/mol

reactant: N#Cc1ccc(-c2ccccc2)cc1.[OH-]
product: N#C[C-]1C=CC(O)(c2ccccc2)C=C1
barrier: 13.5 ± 1.1 kcal/mol
reaction energy: -2.4 ± 1.1 kcal/mol

reactant: N#Cc1ccc(-c2ccccc2)cc1.[OH-]
product: N#Cc1ccc(C2=CC(O)C=C[CH-]2)cc1
barrier: 20.6 ± 1.1 kcal/mol
reaction energy: 9.9 ± 1.1 kcal/mol

reactant: CC(=O)c1ccccc1.C[S-]
product: C=C([O-])c1ccccc1.CS
barrier: 14.8 ± 0.8 kcal/mol
reaction energy: 12.2 ± 0.8 kcal/mol

reactant: CC(=O)c1ccccc1.C[S-]
product: CSC1C=CC(=C(C)[O-])C=C1
barrier: 15.5 ± 0.8 kcal/mol
reaction energy: 13.9 ± 0.8 kcal/mol

reactant: CC(=O)c1ccccc1.C[S-]
product: CSC.O=[C-]c1ccccc1
barrier: 67.6 ± 0.8 kcal/mol
reaction energy: 46.1 ± 0.8 kcal/mol

reactant: C[S-].O=[N+]([O-])c1ccccc1
product: CSc1ccccc1.O=N[O-]
barrier: 10.4 ± 0.8 kcal/mol
reaction energy: -27.3 ± 0.8 kcal/mol

reactant: C[S-].O=[N+]([O-])c1ccccc1
product: CS(=O)N([O-])c1ccccc1
barrier: 55.6 ± 2.1 kcal/mol
reaction energy: -17.1 ± 0.8 kcal/mol

reactant: C=[NH2+].CCc1ccccc1
product: CC[C@@]12C=C[C@@H](C=C1)C[NH2+]2
barrier: 15.2 ± 0.8 kcal/mol
reaction energy: 3.6 ± 0.8 kcal/mol

reactant: C=[NH2+].CCc1ccccc1
product: CCC1=C[C@H]2C=C[C@@H]1C[NH2+]2
barrier: 17.1 ± 0.8 kcal/mol
reaction energy: 4.0 ± 0.7 kcal/mol

reactant: C=[NH2+].CCc1ccccc1
product: CC[C@@]12C=C[C@@H](C=C1)[NH2+]C2
barrier: 19.8 ± 0.8 kcal/mol
reaction energy: 6.2 ± 0.8 kcal/mol

reactant: C=[NH2+].CCc1ccccc1
product: CCC1=C=CC(C[NH3+])C=C1
barrier: 82.7 ± 0.8 kcal/mol
reaction energy: 53.0 ± 0.8 kcal/mol

reactant: C=[NH2+].CC(=O)Nc1ccccc1
product: C=N.CC(=O)[NH2+]c1ccccc1
barrier: 24.6 ± 0.8 kcal/mol
reaction energy: 20.6 ± 0.8 kcal/mol

reactant: C=[NH2+].CC(=O)Nc1ccccc1
product: CC(=O)N[C@@]12C=C[C@@H](C=C1)[NH2+]C2
barrier: 38.8 ± 0.9 kcal/mol
reaction energy: 25.1 ± 0.9 kcal/mol

reactant: C#CCc1ccccc1.C=[NH2+]
product: C#CC[C@@]12C=C[C@@H](C=C1)C[NH2+]2
barrier: 16.0 ± 0.8 kcal/mol
reaction energy: -0.6 ± 0.8 kcal/mol

reactant: C#CCc1ccccc1.C=[NH2+]
product: C#CCC1=C[C@H]2C=C[C@@H]1C[NH2+]2
barrier: 17.1 ± 0.8 kcal/mol
reaction energy: 1.1 ± 0.8 kcal/mol